Computed reactant, transition state and product (gas phase, no zero-point energy; machine-learned potential, ±1.5 kcal/mol)

CSCCC1COC(=C=O)O1 → CS[C@@H]1C[C@H]2CO[C@]1(C=O)O2

Start (Å)
C 2.036 -2.453 1.235
S 2.223 -0.698 1.586
C 0.988 -0.018 0.458
C -0.443 -0.281 0.905
C -1.502 0.314 -0.007
C -1.528 1.847 -0.060
O -1.701 2.143 -1.452
C -1.090 1.096 -2.075
C -0.012 1.282 -2.869
O 0.654 1.381 -3.828
O -1.283 -0.068 -1.388
H 1.057 -2.823 1.526
H 2.791 -2.970 1.823
H 2.213 -2.654 0.180
H 1.206 1.050 0.420
H 1.162 -0.419 -0.540
H -0.611 -1.357 0.966
H -0.592 0.118 1.911
H -2.483 -0.075 0.260
H -2.363 2.279 0.483
H -0.589 2.282 0.289

Saddle point (Å), 60 kcal/mol above the start
C 1.740 -2.426 0.383
S 2.438 -0.790 0.662
C 1.064 0.243 0.303
C -0.212 0.053 1.115
C -1.526 0.209 0.345
C -1.950 1.652 -0.052
O -1.643 1.744 -1.464
C -0.751 0.711 -1.568
C 0.603 0.822 -1.749
O 1.402 1.623 -2.204
O -1.263 -0.387 -0.930
H 0.926 -2.647 1.067
H 2.549 -3.131 0.552
H 1.397 -2.506 -0.648
H 1.437 1.263 0.266
H 1.017 -0.190 -1.158
H -0.210 -0.939 1.561
H -0.158 0.779 1.931
H -2.329 -0.329 0.845
H -3.016 1.818 0.072
H -1.383 2.408 0.492

Product (Å), -33 kcal/mol from the start
C 1.471 -2.220 0.137
S 2.260 -0.623 0.407
C 0.864 0.525 0.446
C -0.244 0.209 1.480
C -1.480 0.124 0.575
C -1.829 1.522 0.079
O -0.729 1.792 -0.807
C 0.010 0.584 -0.835
C 0.730 0.409 -2.154
O 1.209 1.330 -2.759
O -0.941 -0.439 -0.635
H 0.729 -2.438 0.902
H 2.273 -2.950 0.208
H 1.008 -2.287 -0.843
H 1.328 1.497 0.606
H 0.787 -0.630 -2.517
H -0.060 -0.740 1.977
H -0.336 0.984 2.237
H -2.307 -0.479 0.933
H -2.759 1.542 -0.486
H -1.853 2.267 0.873

Changing bonds at start, saddle and product (Å; atoms numbered as listed): C3–H16 1.09, 1.52, 3.18; C3–C8 3.46, 2.65, 1.54; C9–H16 3.11, 1.24, 1.10